[1,3] hydrogen shift, calculated (electronic energies, gas phase; closed-shell steps only; from a machine-learned potential)

barrier, reaction energy in kcal/mol
CO/C=C/N=S → COC=C=NS: 56.7 ± 2.0, 6.1 ± 2.0
O=C=CPC1=CCO1 → O=C=C/P=C1/CCO1: 63.0 ± 0.6, -10.6 ± 0.6
C=C(N)[C@]1(Br)[C@H]2OO[C@H]2[C@H]1O → CC(=N)[C@]1(Br)[C@H]2OO[C@H]2[C@H]1O: 67.0 ± 0.8, -3.9 ± 0.8
C=CCC(=O)C(C)N → C=C/C=C(\O)C(C)N: 67.0 ± 0.6, 5.6 ± 0.6
NCc1ccncn1 → N/C=C1\C=CN=CN1: 70.9 ± 0.6, 17.9 ± 0.6
CC(=O)Cc1ccnc(O)n1 → C=C(O)Cc1ccnc(O)n1: 71.1 ± 0.8, 11.8 ± 0.8